Computed reactions and their energies (gas phase, no zero-point energy; products apart; closed-shell steps only)

product, reaction energy (kcal/mol)

Start: C[C@@H]1CC[C@](C)(F)C[C@@H]1C
C=C1CC[C@@H](C)[C@@H](C)C1.F	17.6 ± 0.7  (loss of hydrogen fluoride)
CC1=CC[C@@H](C)[C@@H](C)C1.F	15.4 ± 0.7  (loss of hydrogen fluoride)

Start: C=C(CC)C(=N)SCC
CCSC1=C(CC)CN1	20.2 ± 0.6  (ring closure (ring of 4))
CC=S.CCC(C)=C=N	34.7 ± 0.6
C=C.C=C(CC)C(N)=S	15.9 ± 0.6  (loss of ethylene)
C=C(C#N)CC.CCS	9.6 ± 0.6

Start: CNC/C(Br)=N/C(O)=C(/C)F
CNC/C(Br)=[NH+]/C([O-])=C(/C)F	26.4 ± 0.8  ([1,3] hydrogen shift)
CNC/C(Br)=N/C(=O)C(C)F	-17.1 ± 0.8  ([1,3] hydrogen shift)
C=C=C(O)/N=C(\Br)CNC.F	30.9 ± 0.8  (loss of hydrogen fluoride)
C=C(Br)/N=C(/O)C(C)(F)NC	-10.7 ± 0.8  ([1,5] shift of a group)

Start: CC(CO)C(O)O
CC(C=O)CO.O	10.2 ± 0.3  (loss of water)
C=CC.O.O=CO	15.0 ± 0.3
C/C(=C\O)CO.O	19.0 ± 0.3  (loss of water)
C=C(C)C(O)O.O	13.6 ± 0.3  (loss of water)
CCCO.O=CO	3.7 ± 0.3  (loss of formic acid)
C=O.CCC(O)O	20.5 ± 0.3  (loss of formaldehyde)

Start: C/C(=N/C#N)OCCl
C/C(Cl)=N/C#N.C=O	18.2 ± 0.6  (loss of formaldehyde)
CC(=O)N=C=NCCl	-5.4 ± 0.6  ([1,5] shift of a group)
C=C(NC#N)OCCl	12.5 ± 0.6  ([1,3] hydrogen shift)

Start: S[C@@H]1C[C@]1(S)C1CC1
S=C(CCS)C1CC1	-14.4 ± 0.6
S=CCC(S)C1CC1	-7.5 ± 0.6
CC(S)C(=S)C1CC1	-16.4 ± 0.6
CC(S)(C=S)C1CC1	-9.3 ± 0.6
S.SC1=C(C2CC2)C1	38.8 ± 0.6  (loss of hydrogen sulfide)